Isomers, calculated energies in kJ/mol (electronic energies, gas phase; best shapes found; from a machine-learned potential, ±3 kJ/mol)

C=C1C(=O)O[C@@H](C)[C@@H]1CN  0
C[C@H]1[C@H](CN)[C@@]12COC2=O  101
C[C@@H]1OC2=C(CO2)[C@H]1CN  270